Computed reactant, transition state and product (electronic energies, gas phase; ±2 kJ/mol)

CC1C2=C1N2 → CC=C=C=N

Reactant (Å):
C -0.321 0.742 -1.077
C 0.610 0.331 0.020
C 0.154 -0.161 1.369
C 0.723 -1.077 0.545
N -0.638 -1.384 1.065
H -1.250 0.180 -1.018
H 0.144 0.560 -2.046
H -0.540 1.806 -0.999
H 1.556 0.848 0.093
H -0.469 -1.995 1.860

Transition state (Å), 4 kJ/mol above it:
C -0.326 0.740 -1.079
C 0.643 0.294 -0.033
C 0.171 -0.067 1.496
C 0.642 -0.986 0.608
N -0.608 -1.471 0.989
H -1.260 0.194 -0.988
H 0.091 0.564 -2.072
H -0.515 1.807 -0.977
H 1.587 0.814 0.048
H -0.454 -2.039 1.818

Product (Å), at -354 kJ/mol:
C -0.329 1.497 -0.783
C 0.691 0.599 -0.156
C 0.441 -0.598 0.339
C 0.139 -1.744 0.803
N 0.005 -2.875 1.299
H -1.310 1.034 -0.792
H -0.040 1.738 -1.807
H -0.384 2.439 -0.238
H 1.709 0.979 -0.115
H -0.952 -3.219 1.261

Bond lengths, start to saddle to product (Å; atoms in order): C2–C4 1.51, 1.43, 2.59; C3–N5 1.49, 1.68, 2.51


C=CC(O)=C=NC → C/N=C1\CC=C1O (ring closure (ring of 4))

Reactant (Å):
C -1.593 1.624 -0.433
C -1.029 0.876 -1.386
C -0.063 -0.191 -1.164
O 0.031 -1.097 -2.210
C 0.642 -0.322 -0.052
N 1.438 -0.327 0.883
C 1.106 -1.008 2.136
H -2.262 2.431 -0.691
H -1.392 1.452 0.615
H -1.268 1.042 -2.429
H 0.880 -1.542 -2.162
H 1.195 -0.288 2.947
H 0.104 -1.437 2.127
H 1.843 -1.790 2.303

Transition state (Å), 97 kJ/mol above it:
C -1.528 0.917 -0.262
C -1.014 0.634 -1.549
C -0.077 -0.370 -1.424
O 0.334 -1.257 -2.362
C 0.283 -0.336 -0.071
N 1.244 -0.396 0.704
C 1.062 -0.378 2.147
H -1.790 1.930 0.025
H -2.013 0.134 0.296
H -1.190 1.211 -2.447
H 1.213 -1.566 -2.123
H 1.456 0.560 2.535
H 0.012 -0.472 2.432
H 1.637 -1.190 2.585

Product (Å), at -60 kJ/mol:
C -1.237 0.527 -0.106
C -1.169 0.322 -1.621
C 0.046 -0.261 -1.577
O 0.889 -0.765 -2.488
C 0.153 -0.149 -0.121
N 1.065 -0.498 0.679
C 0.855 -0.233 2.092
H -1.235 1.562 0.236
H -2.010 -0.034 0.419
H -1.853 0.568 -2.415
H 1.656 -1.097 -2.012
H 1.668 0.392 2.457
H -0.098 0.260 2.304
H 0.898 -1.174 2.638

Changing bonds at start, saddle and product (Å; atoms numbered as listed): C1–C5 2.99, 2.21, 1.55